[R]C=C=C with hydrogen fluoride (addition): calculated barriers for 15 substituents R (electronic energies, gas phase; relative to separate molecules; closed-shell steps only; lowest routes found; machine-learned potential, ±0.02 eV)

R = aminomethyl: C=C=CCN.F → C=CC(F)CN

R,barrier relative to R = H / eV,reaction energy / eV
acetamido,-0.80,-1.18
dimethylphosphino,-0.41,-0.87
isopropyl,-0.31,-1.06
aminomethyl,-0.30,-1.08
benzyl,-0.27,-1.08
ethyl,-0.25,-1.06
carboxymethyl,-0.12,-1.06
trimethylsilyl,-0.10,-0.66
oxiranyl,-0.10,-0.98
bromo,-0.03,-1.09
H,0.00,-0.95
silyl,0.01,-0.63
acetyl,0.07,-0.84
difluoromethyl,0.08,-0.98
formyl,0.17,-0.76
(R = H: 2.34 eV)